Computed activation energies (gas phase, electronic energies; relative to separate molecules; closed-shell steps only; machine-learned potential)

From CCS/C=C/F.O[C@H](Cl)[C@@H]1CN1
  CCSC(Cl)CF.O=CC1CN1   barrier 1.59 ± 0.04 eV
  CCSC[C@@H](F)O[C@H](Cl)[C@@H]1CN1   barrier 2.28 ± 0.04 eV  (addition)

From N=C1CC12CS2
  C=C1CSC1=N   barrier 1.42 ± 0.02 eV
  C=C1CC(=N)S1   barrier 1.82 ± 0.09 eV
  C=[S+][C-]1CC1=N   barrier 2.23 ± 0.02 eV  (ring opening)
  N=C1C=C1CS   barrier 2.97 ± 0.02 eV
  NC1=C(C=S)C1   barrier 4.05 ± 0.09 eV

From C/C(O[B-](F)(F)F)=[O+]/CCC(=O)O
  C=CC(=O)O.CC(=[OH+])O[B-](F)(F)F   barrier 2.82 ± 0.04 eV
  CC(=O)OB(F)F.F.O=C1CCO1   barrier 3.06 ± 0.04 eV
  CC/[O+]=C(/C)O[B-](F)(F)F.O=C=O   barrier 3.54 ± 0.04 eV  (loss of carbon dioxide)

From C=C(O)NNC
  C=N.CC(=N)O   barrier 1.69 ± 0.02 eV
  C=C([O-])[NH2+]NC   barrier 1.71 ± 0.02 eV  ([1,3] hydrogen shift)
  C=C=O.CNN   barrier 1.79 ± 0.02 eV  (loss of ketene)
  CNNC(C)=O   barrier 1.91 ± 0.02 eV  ([1,3] hydrogen shift)
  CN/N=C(/C)O   barrier 2.24 ± 0.02 eV  ([1,3] hydrogen shift)
  C=C=NNC.O   barrier 3.20 ± 0.02 eV  (loss of water)

From C=NC1=C(C)C(C)(C)C1
  C=C1/C(=N\C)CC1(C)C   barrier 1.71 ± 0.03 eV  ([1,5] hydrogen shift)
  C=NC(=C)C(C)=C(C)C   barrier 1.83 ± 0.03 eV  (ring opening)

From CSC1C(=O)OC([O-])=C1c1ccc(N)cc1
  Nc1ccc(C2(CS)C=C([O-])OC2=O)cc1   barrier 2.71 ± 0.05 eV

From C=C1[C@H](O)CCC[C@H]1[SiH3]
  C[C@@H]1C(=O)CCC[C@H]1[SiH3]   barrier 2.75 ± 0.03 eV
  C=CCC(O)/C(C)=C\[SiH3]   barrier 2.98 ± 0.03 eV
  C=CCC([SiH3])/C(C)=C/O   barrier 3.02 ± 0.03 eV
  C[C@@]1([SiH3])C=CCC[C@H]1O   barrier 3.57 ± 0.09 eV
  C=C(C=O)C([SiH3])CCC   barrier 3.89 ± 0.03 eV

From COSO[C@](C)(O)[C@H](C)Cl
  CC(=O)C(C)Cl.COSO   barrier 2.08 ± 0.03 eV
  C=CC(C)(O)OSOC.Cl   barrier 2.81 ± 0.03 eV  (loss of hydrogen chloride)
  COSO[C@@](C)(Cl)[C@@H](C)O   barrier 2.82 ± 0.03 eV
  C=C(OSOC)C(C)Cl.O   barrier 3.30 ± 0.03 eV  (loss of water)
  C.COSOC(=O)C(C)Cl   barrier 3.76 ± 0.03 eV  (loss of methane)
  CCCl.COSOC(C)=O   barrier 3.88 ± 0.03 eV

From C=C=CC(C)(P)/C=C/C
  C=C[C@H]1P[C@@]1(C)/C=C/C   barrier 1.63 ± 0.03 eV
  C=C[C@H]1P[C@]1(C)/C=C/C   barrier 1.66 ± 0.09 eV
  C#CC.C=C/C=C(\C)P   barrier 2.87 ± 0.03 eV
  C/C=C/C1(C)C=C(C)P1   barrier 3.12 ± 0.03 eV

From CNPC(C)=O.N=C(O)N=S
  CNPC1(C)NC(O)=NSO1   barrier 0.14 ± 0.09 eV  ([4+2] cycloaddition)
  C=C(OSNC(=N)O)PNC   barrier 0.58 ± 0.09 eV  (addition)
  C/[NH+]=P\C(C)=O.N=C(O)N[S-]   barrier 0.78 ± 0.09 eV  (hydrogen transfer between molecules)

From CC(C)=NCBr.O=C=NC(O)Cl
  CC(C)=[NH+]CBr.O=C=NC=O.[Cl-]   barrier -0.10 ± 0.04 eV  (loss of chloride)
  CC(C)(/N=C/Br)/C(O)=N/C(O)Cl   barrier 2.39 ± 0.04 eV  (addition)

From COCO/N=C/C(C)=O
  C=C1OC1NOCOC   barrier 2.63 ± 0.03 eV
  COCON=C=C(C)O   barrier 2.82 ± 0.03 eV  ([1,3] hydrogen shift)
  C=C(O)/C=N/OCOC   barrier 3.19 ± 0.03 eV  ([1,3] hydrogen shift)